Isomers, calculated energies in kcal/mol (electronic energies, gas phase; best shapes found; from a machine-learned potential, ±0.6 kcal/mol)

N/C=N/CC(F)C(=O)F  0.0
N=CNCC(F)C(=O)F  0.9
N/C=N/C/C(F)=C(\O)F  22.3
C=NC(N)O/C(F)=C\F  44.6

O=C(O)COP(=O)([O-])O  0.0
O=P1([O-])OCC(O)(O)O1  3.0
O=P(O)(O)O/C=C(/[O-])O  20.9
O=C1COP([O-])(O)(O)O1  25.2